Isomers by computed energy, kcal/mol (gas phase, electronic energies; best shapes found; machine-learned potential)

CC(=C=S)CCN < C[C@]1(C=S)C[C@H]1N < CC1=C(S)C1CN
0.0, 1.3 ± 0.5, 26.9 ± 0.5

N=CC1(O)CNCC=N1 < C=NCC/N=C(\O)C=N < CNC/C=N\C(=O)C=N < N=CCNCC(=O)C=N < C=NCC/N=C(/O)C=N < N[C@H]1O[C@@]12CNCC=N2 < N[C@H]1N2CC=N[C@@]1(O)C2 < N=CC1(O)C[NH2+]C=C[N-]1
0.0, 5.2 ± 0.6, 7.5 ± 0.6, 10.3 ± 0.6, 10.5 ± 0.6, 12.2 ± 0.6, 12.6 ± 0.6, 25.5 ± 0.6

CC(C)C1[NH+]2C[B-]12C < C=NC(BC)C(C)C < C=[N+]=C[BH-](C)C(C)C < C=[BH-]C([NH+]=C)C(C)C
0.0, 3.4 ± 0.6, 28.4 ± 0.6, 38.4 ± 0.6

C/N=C/C/N=C(/C)N[SiH2]C < C=NCCN/C(C)=N/[SiH2]C < C=NCC/N=C(/C)N[SiH2]C < C[SiH2]N1C(C)=NCCN1C < C=C1NCCN(C)N1[SiH2]C
0.0, 3.5 ± 0.7, 4.5 ± 0.7, 13.6 ± 0.7, 28.2 ± 0.7

CC1=C(F)C(N)NC1 < C/C(=C\F)CNC=N < C/C(=C\F)C/N=C\N < C/C(CN)=C(\F)C=N < C[C@H]1CN[C@@H]2N[C@@]21F
0.0, 3.4 ± 0.6, 5.0 ± 0.6, 7.5 ± 0.6, 17.4 ± 0.6

CC[C@H](Cl)[C@@]1(PC)CS1 < CC/C(Cl)=C(/CS)PC < C=C(PC)C(S)(Cl)CC
0.0, 0.1 ± 0.6, 5.9 ± 0.6

COC(C)(S)C(=O)SC < CO[C@]1(C)S[C@]1(O)SC < COC(C)([S-])C(=O)[SH+]C
0.0, 16.0 ± 0.6, 43.8 ± 0.6

S=C(S)NS < SN=C(S)S < SC1(S)NS1
0.0, 7.9 ± 0.4, 24.6 ± 0.4

C=COC(=C)C(C)C(C)=S < C=COC(=C)/C(C)=C(/C)S < CC(=S)C(C)[C-]1CCC=[O+]1 < C=C/[O+]=C(\C)C(C)C(=C)[S-]
0.0, 2.3 ± 0.7, 27.6 ± 0.7, 39.2 ± 0.7

O/C(Cl)=C/CCl < C=CC(O)(Cl)Cl < O[C@]1(Cl)C[C@@H]1Cl < CC1OC1(Cl)Cl
0.0, 1.9 ± 0.4, 11.6 ± 0.4, 13.6 ± 0.4